Calculated relative energies of isomers, kcal/mol (gas phase, no zero-point energy; best shapes found)

COP(C)(=O)OCC(F)(F)F  0.0
COP1(C)(F)OCC(F)(F)O1  0.3 ± 0.8
COP(C)(=O)OC(F)(F)CF  6.8 ± 0.8
C=P(O)(OC)OCC(F)(F)F  43.4 ± 0.8
COP1(C)(O)OC1C(F)(F)F  46.5 ± 0.8
CP1(O)(OCC(F)(F)F)CO1  47.3 ± 0.8

N=C(Cl)C(=S)S  0.0
N=CC(=S)SCl  5.2 ± 0.4
S=C1SNC1Cl  16.7 ± 0.4
S=C(Cl)/C=[NH+]\[S-]  23.2 ± 0.4
ClSC1=CNS1  27.1 ± 0.4

C=C(Cl)/N=C(\Br)CC  0.0
C=C(Br)/N=C(/Cl)CC  2.4 ± 0.6
C=C=NC(Cl)(Br)CC  13.1 ± 0.6

CN/N=C(/C)C(C)=C=N  0.0
C/N=N\C(C)=C(\C)C=N  1.5 ± 0.6
C=C(/N=N\C)/C(C)=C/N  3.3 ± 0.6

C[C@H]1C[C@H](Br)NC1=O  0.0
C[C@H]1C[C@H](Br)N=C1O  13.2 ± 0.6
CC1=CCNC1(O)Br  23.6 ± 0.6
CC1=C(O)NC(Br)C1  25.2 ± 0.6
CC(=C=O)CC(N)Br  35.2 ± 0.6

C/C=P/OCC  0.0
CCOP1CC1  1.8 ± 0.4
C=CPOCC  7.6 ± 0.4

CC(O)(S)/C=C/C(=O)CO  0.0
C[C@]1(O)S[C@H]1/C=C(\O)CO  4.7 ± 0.7
OC/C(O)=C/[C@H]1C[C@]1(O)S  22.1 ± 0.7

CC=C=N/C(C)=N\S  0.0
C/C=C\N=C(\C)N=S  8.8 ± 2.1
C=C(N=C=CC)NS  9.9 ± 0.6
C=CC1=NC1(C)NS  19.0 ± 0.6

CCB(C)F  0.0
CB(C)CF  46.0 ± 0.3
CBC(C)F  56.2 ± 0.4

O/N=C1/NCCO1  0.0
ONC1=NCCO1  1.2 ± 0.5
OCCN=C=NO  23.8 ± 0.5